Easiest reactions found, calculated (gas phase, electronic energies; products apart; ±0.03 eV)

Start: C[Si](C)(C)C(O)/C=C\CF
  C=C/C=C/O.C[Si](C)(C)F   ΔE = -1.53 eV; activation energy 1.97 eV
  C[Si](C)(C)/C=C/C=C/F.O   ΔE = 0.20 eV; activation energy 2.83 eV  (loss of water)
  C[Si](C)(C)[C@H]1O[C@@H]1CCF   ΔE = 0.28 eV; activation energy 3.00 eV
  C=CCF.C[Si](C)(C)C=O   ΔE = 0.87 eV; activation energy 3.89 eV
  C.C=[Si](C)C(O)/C=C\CF   ΔE = 2.37 eV; activation energy 4.02 eV  (loss of methane)

Start: C=C(C(C)=O)C(C)(O)F
  C=C(C(C)=O)C(C)=O.F   ΔE = 0.40 eV; activation energy 1.85 eV  (loss of hydrogen fluoride)
  C=C(O)C(=C)C(C)=O.F   ΔE = 0.77 eV; activation energy 1.95 eV  (loss of hydrogen fluoride)
  C=C(O)C(=C)C(C)(O)F   ΔE = 0.49 eV; activation energy 2.88 eV  ([1,3] hydrogen shift)
  CC(=O)[C@]1(C)O[C@]1(C)F   ΔE = 0.47 eV; activation energy 3.29 eV
  C=C(F)C(=C)C(C)=O.O   ΔE = 0.95 eV; activation energy 3.41 eV  (loss of water)
  C=C(O)F.C=C=C(C)O   ΔE = 2.42 eV; activation energy 3.48 eV
  C.C=C(C(C)=O)C(=O)F   ΔE = 0.22 eV; activation energy 3.88 eV  (loss of methane)

Start: C=CNC1=COCOC(C)O1
  C=CNC(=O)[C@H]1OCO[C@H]1C   ΔE = -1.33 eV; activation energy 2.22 eV  ([1,3] shift of a group)
  C=C/N=C1/COCOC(C)O1   ΔE = -0.34 eV; activation energy 2.49 eV  ([1,3] hydrogen shift)
  C=C[N-]C1=COCOC(C)[OH+]1   ΔE = 2.43 eV; activation energy 2.52 eV  ([1,3] hydrogen shift)
  C/C=N/C1=COCOC(C)O1   ΔE = -0.35 eV; activation energy 2.72 eV  ([1,3] hydrogen shift)
  C#C.CC1OCOCC(=N)O1   ΔE = 1.34 eV; activation energy 3.00 eV  (loss of acetylene)
  C=CN/C(=C/OCO)OC=C   ΔE = 1.00 eV; activation energy 3.03 eV
  C[C@H]1OCO[C@H]2CCN=C2O1   ΔE = -1.10 eV; activation energy 3.21 eV
  C[C@H]1OCO[C@@H]2CC=N[C@@H]2O1   ΔE = -0.85 eV; activation energy 3.34 eV